Computed reactions, easiest found (gas phase, electronic energies; reactants and products apart; closed-shell steps only; from a machine-learned potential)

reaction, barrier, reaction energy (eV)
C/C=C/C(=N)CCl>>CC1C=C(CCl)N1,2.06 ± 0.02,0.79 ± 0.02
C/C=C/C(=N)CCl>>CC=C=C(N)CCl,2.94 ± 0.02,0.73 ± 0.02
C/C=C/C(=N)CCl>>C=CC.N#CCCl,3.32 ± 0.02,0.67 ± 0.02
C/C=C/C(=N)CCl>>C/C=C/C#N.CCl,4.38 ± 0.02,0.29 ± 0.02
CBC.CS(=O)(=O)OCB(O)O>>CBOS(C)(C)(=O)OCB(O)O,2.51 ± 0.04,1.37 ± 0.04
CBC.CS(=O)(=O)OCB(O)O>>CB(C)O.CS(=O)OCB(O)O,2.72 ± 0.04,-1.35 ± 0.04
CBC.CS(=O)(=O)OCB(O)O>>C[BH-](C)[OH+]S1(C)(=O)OC1B(O)O,3.38 ± 0.04,2.45 ± 0.04
CCC1=COC[C@H](PC)[C@@H]1C>>C=C(PC)[C@H](C)[C@@H](C=O)CC,2.98 ± 0.03,0.29 ± 0.03
CCC1=COC[C@H](PC)[C@@H]1C>>CP[C@H]1CO[C@H]2[C@@H](C)[C@H]2[C@H]1C,3.58 ± 0.03,0.81 ± 0.03
C[C@]1(N)C[C@H]1C=O>>C=C(N)CCC=O,2.34 ± 0.02,-0.31 ± 0.02
C[C@]1(N)C[C@H]1C=O>>C=C(N)C(C)C=O,2.78 ± 0.02,-0.27 ± 0.02
C[C@]1(N)C[C@H]1C=O>>C/C(N)=C/CC=O,2.85 ± 0.09,-0.42 ± 0.02
C[C@]1(N)C[C@H]1C=O>>CC1(N)C/C1=C/O,3.23 ± 0.02,0.98 ± 0.02
C[C@]1(N)C[C@H]1C=O>>CC(=N)CCC=O,3.50 ± 0.02,-0.46 ± 0.02
C1OCPNO1.C=CON(C)S>>CC(ON(C)S)N1OCOCP1,1.86 ± 0.04,-1.34 ± 0.04
C[C@H](F)BO[C@@H]1OCN1O>>C=CBOC1OCN1O.F,2.63 ± 0.03,0.37 ± 0.03
CSC(C)(CN)CN>>C=C(CN)CN.CS,3.02 ± 0.03,1.10 ± 0.02
CSC(C)(CN)CN>>CSCC(CN)CN,4.24 ± 0.03,0.14 ± 0.02
CSC(C)(CN)CN>>C=N.CSC(C)CN,4.66 ± 0.02,1.03 ± 0.02
CS(=O)(=O)OCc1cccs1>>C=C1SC=CC1OS(C)(=O)=O,1.54 ± 0.03,0.79 ± 0.03
CS(=O)(=O)OCc1cccs1>>C=S(=O)(O)OCc1cccs1,2.96 ± 0.03,2.10 ± 0.03
CS(=O)(=O)OCc1cccs1>>COCc1cccs1.O=S=O,3.44 ± 0.03,0.63 ± 0.03
CS(=O)(=O)OCc1cccs1>>C=S1(=O)OCC2(CC=CS2)O1,3.58 ± 0.04,2.50 ± 0.03
CS(=O)(=O)OCc1cccs1>>CS1(=O)(O)OCc2sccc21,3.87 ± 0.03,2.00 ± 0.03
CS(=O)(=O)OCc1cccs1>>C=S1(=O)OCC2SC=CC2O1,3.94 ± 0.04,2.56 ± 0.03
CS(=O)(=O)OCc1cccs1>>C=C=CC(=S)COS(C)(=O)=O,4.73 ± 0.03,2.00 ± 0.03